Computed activation energies (gas phase, electronic energies; relative to separate molecules; closed-shell steps only; machine-learned potential)

product, barrier (kcal/mol)

Reactions of CC#CCC(O)O
C=C=CC.O=CO	43.1 ± 0.3
CC#CCC=O.O	47.7 ± 0.3

Reactions of OCCC(O)(O)CC(F)F
O.O=C(CCO)CC(F)F	42.4 ± 0.7
F.OCCC(O)(O)/C=C/F	63.1 ± 0.7
C=CC(O)(O)CC(F)F.O	67.5 ± 0.7
O.OC/C=C(/O)CC(F)F	68.9 ± 0.7
O.OC/C=C(\O)CC(F)F	69.4 ± 0.7
O.OCC/C(O)=C/C(F)F	70.6 ± 0.7
CC(F)F.O=C(O)CCO	77.6 ± 0.7
CCO.O=C(O)CC(F)F	89.9 ± 0.7
C=O.CC(O)(O)CC(F)F	97.0 ± 0.7

Reactions of CC(O)(O)[N+](=O)[O-]
CC(=O)O.O=NO	14.3 ± 0.5
C=C(O)O.O=NO	38.9 ± 0.5
CC(=O)O.O=[NH+][O-]	40.4 ± 0.5
CO[N+]([O-])=C(O)O	108.3 ± 2.1

Reactions of C=C1NC1NC.C=C1[C@@H]2[C@H](C)N12
CN[C@H]1N=C1C[C@]1(C)[C@@H]2[C@H](C)N21	38.1 ± 0.9

Reactions of CS(=O)(=O)CC(O)(O)Cl
CS(=O)(=O)CC(=O)O.Cl	26.2 ± 0.6
CS(=O)O.O=C(O)CCl	45.9 ± 0.7
C=S(C)(=O)O.O=C(O)Cl	50.5 ± 0.7
CS(=O)(=O)CC(=O)Cl.O	52.6 ± 0.7
C=S(=O)(O)CC(O)(O)Cl	67.3 ± 0.6
CS(=O)(O)=CC(O)(O)Cl	69.8 ± 0.6

Reactions of C[C@@H]1CONCO[C@H]1C
C=NOC[C@@H](C)[C@H](C)O	58.1 ± 0.6
C[C@H](CO)[C@H](C)OC=N	59.4 ± 2.1
C=CC(C)CONCO	69.4 ± 0.6
C=C(C)C(C)OCNO	73.2 ± 0.7
C=N.CC(=O)C(C)CO	77.1 ± 0.7

Reactions of C/N=c1/onc(F)s1.C=C1PCCS1
C=N[C@@]1(C[C@@H]2PCCS2)ON=C(F)S1	37.6 ± 1.0
C=N[C@@]1([C@@]2(C)PCCS2)ON=C(F)S1	37.9 ± 1.0
C=C1SCCP1N(C)C1ON=C(F)S1	64.9 ± 1.0

Reactions of COC#CP(C)CN
C=N.COC=C=PC	41.0 ± 0.6
C=P(=C=COC)CN	68.7 ± 0.6

Reactions of C=NOC(=O)C(C)=O
C#N.CC(=O)C(=O)O	35.9 ± 0.6
C=C1OCNOC1=O	53.9 ± 0.6
C=NOC(=O)C(=C)O	71.6 ± 0.6

Reactions of CC1C(O)=CN1N
C/C=C(O)/C=N/N	18.7 ± 0.5
C/C=C(O)\C=N\N	20.7 ± 0.5
CC1=C(O)C=N1.N	57.3 ± 2.1
C[C@@H]1[C@@H]2O[C@@H]2N1N	61.0 ± 0.5
C[C@@H]1[C@H]2O[C@H]2N1N	61.9 ± 0.5
CC1N=CC1=O.N	65.2 ± 0.5

Reactions of NOC[SiH](F)C=O
O[C@@H]1NOC[Si@H]1F	36.6 ± 0.6
NCO[SiH](F)C=O	41.1 ± 0.6
N.O=C[SiH](F)C=O	61.4 ± 0.5
NOC/[Si](F)=C\O	64.2 ± 0.5

Reactions of CCC(N)/C(CN)=C(/C)Br
C=C(Br)C(=C)C(N)CC.N	54.5 ± 0.7
CC[C@@H]1N[C@@]1(CN)[C@H](C)Br	79.5 ± 0.7
C=N.CCC(N)/C=C(/C)Br	101.9 ± 0.7
C/C(Br)=C(/C=N)CN.CC	104.3 ± 0.7